Calculated reaction path (gas phase, no zero-point energy; machine-learned potential, ±1.8 kJ/mol)

C=C(C)C1(Cl)OC=C1CF → C=C(C)/C(Cl)=C(\C=O)CF (ring opening)

Reactant (Å):
C -1.125 -0.718 -1.215
C -0.935 -0.704 0.105
C -1.724 -1.531 1.075
C 0.131 0.152 0.699
Cl -0.553 1.318 1.854
O 1.140 -0.684 1.389
C 2.073 -0.081 0.568
C 1.265 0.732 -0.120
C 1.414 1.844 -1.069
F 0.979 1.503 -2.353
H -0.536 -0.108 -1.883
H -1.887 -1.353 -1.645
H -1.057 -2.072 1.746
H -2.344 -2.247 0.542
H -2.368 -0.901 1.689
H 3.117 -0.340 0.634
H 0.823 2.704 -0.754
H 2.460 2.132 -1.151

Transition state (Å), 83 kJ/mol above it:
C -0.921 -0.993 -1.216
C -0.923 -0.732 0.098
C -1.767 -1.460 1.096
C -0.067 0.362 0.565
Cl -0.836 1.474 1.631
O 1.376 -0.921 1.289
C 1.969 -0.241 0.367
C 1.161 0.773 -0.080
C 1.415 2.013 -0.823
F 0.813 1.983 -2.092
H -0.318 -0.415 -1.901
H -1.548 -1.778 -1.615
H -1.132 -1.872 1.880
H -2.306 -2.270 0.611
H -2.490 -0.795 1.566
H 2.964 -0.521 0.028
H 1.001 2.883 -0.311
H 2.482 2.157 -0.980

Product (Å), at -81 kJ/mol:
C -1.390 -1.265 -1.246
C -1.090 -0.740 -0.060
C -1.472 -1.342 1.257
C -0.364 0.549 0.002
Cl -1.415 1.919 0.168
O 1.620 -1.575 0.138
C 1.883 -0.437 -0.172
C 0.967 0.726 -0.064
C 1.612 2.075 -0.080
F 1.604 2.593 -1.371
H -1.091 -0.785 -2.167
H -1.934 -2.198 -1.313
H -0.575 -1.575 1.831
H -2.038 -2.258 1.105
H -2.078 -0.648 1.841
H 2.889 -0.177 -0.550
H 1.086 2.776 0.563
H 2.655 2.007 0.230

Bond lengths, start to saddle to product (Å; atoms in order): C4–O6 1.48, 2.06, 2.91


C[C@]1(OCO)CC[C@H](O)OC1 → C=O.C[C@]1(O)CC[C@H](O)OC1 (loss of formaldehyde)

Reactant (Å):
C -1.406 -1.406 0.605
C -0.163 -0.682 0.108
O 0.992 -1.493 0.380
C 1.477 -1.508 1.689
O 2.458 -0.529 1.924
C -0.052 0.733 0.692
C -0.793 1.709 -0.212
C -0.096 1.763 -1.562
O -1.068 2.100 -2.522
O 0.535 0.543 -1.876
C -0.211 -0.571 -1.418
H -2.296 -0.799 0.441
H -1.333 -1.613 1.671
H -1.529 -2.352 0.078
H 1.889 -2.505 1.841
H 0.694 -1.314 2.421
H 3.174 -0.691 1.306
H 0.998 1.010 0.743
H -0.448 0.761 1.707
H -1.825 1.394 -0.371
H -0.826 2.708 0.218
H 0.715 2.494 -1.566
H -0.625 2.152 -3.373
H -1.247 -0.491 -1.758
H 0.237 -1.458 -1.855

Transition state (Å), 188 kJ/mol above it:
C -1.354 -1.550 0.499
C -0.170 -0.699 0.093
O 1.034 -1.444 0.423
C 1.605 -1.414 1.941
O 2.675 -0.721 1.635
C -0.166 0.684 0.765
C -0.794 1.712 -0.168
C 0.020 1.818 -1.449
O -0.863 2.202 -2.469
O 0.666 0.601 -1.762
C -0.133 -0.515 -1.422
H -2.281 -1.008 0.316
H -1.302 -1.790 1.560
H -1.374 -2.479 -0.068
H 1.716 -2.477 2.175
H 0.815 -0.935 2.534
H 2.013 -0.844 0.453
H 0.863 0.972 0.987
H -0.706 0.648 1.710
H -1.813 1.427 -0.433
H -0.851 2.691 0.306
H 0.835 2.536 -1.351
H -0.350 2.322 -3.271
H -1.147 -0.393 -1.810
H 0.317 -1.389 -1.887

Product (Å), at +41 kJ/mol:
C -1.516 -1.582 0.324
C -0.300 -0.767 -0.057
O 0.834 -1.548 0.329
C 2.158 -1.180 2.759
O 2.902 -0.280 2.458
C -0.262 0.600 0.651
C -0.806 1.694 -0.258
C 0.053 1.789 -1.510
O -0.766 2.279 -2.539
O 0.617 0.541 -1.859
C -0.270 -0.530 -1.566
H -2.427 -1.009 0.153
H -1.465 -1.850 1.378
H -1.563 -2.498 -0.264
H 2.427 -2.234 2.604
H 1.172 -0.989 3.212
H 1.617 -1.079 0.020
H 0.775 0.830 0.907
H -0.817 0.554 1.588
H -1.831 1.474 -0.563
H -0.821 2.660 0.244
H 0.914 2.441 -1.359
H -0.222 2.371 -3.325
H -1.267 -0.313 -1.954
H 0.119 -1.415 -2.065

Bond lengths, start to saddle to product (Å; atoms in order): O3–C4 1.40, 1.62, 2.79; O5–H17 0.96, 1.36, 2.87; O3–H17 2.50, 1.15, 0.96


C=COCC(C=O)/C=C/C → C=C(C=O)/C=C/C.CC=O (loss of acetaldehyde)

Reactant (Å):
C -1.000 0.975 -2.770
C 0.270 0.649 -2.520
O 0.747 -0.354 -1.748
C -0.202 -1.157 -1.073
C -0.732 -0.473 0.198
C -1.924 -1.276 0.668
O -1.964 -1.922 1.684
C 0.328 -0.337 1.243
C 0.869 0.828 1.592
C 1.943 0.985 2.620
H -1.191 1.801 -3.436
H -1.848 0.457 -2.351
H 1.090 1.200 -2.957
H 0.326 -2.069 -0.802
H -1.019 -1.419 -1.752
H -1.106 0.513 -0.091
H -2.793 -1.259 -0.018
H 0.658 -1.254 1.719
H 0.517 1.733 1.104
H 2.224 0.021 3.039
H 2.832 1.446 2.188
H 1.611 1.630 3.434

Transition state (Å), 181 kJ/mol above it:
C -0.703 1.016 -1.967
C 0.404 0.265 -2.342
O 0.332 -1.012 -2.418
C -0.331 -1.780 -0.938
C -0.618 -0.809 0.058
C -2.018 -0.765 0.532
O -2.401 -0.281 1.569
C 0.494 -0.392 0.946
C 0.603 0.822 1.489
C 1.720 1.246 2.384
H -0.593 2.085 -1.841
H -1.684 0.662 -2.262
H 1.399 0.716 -2.339
H 0.555 -2.387 -0.818
H -1.169 -2.289 -1.395
H -0.740 0.309 -0.776
H -2.737 -1.208 -0.186
H 1.269 -1.129 1.135
H -0.169 1.557 1.281
H 2.415 0.427 2.559
H 2.273 2.080 1.949
H 1.337 1.585 3.347

Product (Å), at -28 kJ/mol:
C -0.414 1.364 -2.046
C 0.913 0.684 -1.929
O 1.177 -0.388 -2.421
C -0.854 -2.295 -0.505
C -0.885 -1.224 0.309
C -2.229 -0.651 0.547
O -2.474 0.380 1.133
C 0.344 -0.659 0.862
C 0.452 0.426 1.642
C 1.763 0.934 2.147
H -0.277 2.351 -2.490
H -1.094 0.772 -2.652
H 1.676 1.227 -1.344
H 0.077 -2.763 -0.792
H -1.768 -2.703 -0.915
H -0.828 1.513 -1.048
H -3.046 -1.253 0.110
H 1.248 -1.190 0.582
H -0.440 0.967 1.922
H 2.590 0.318 1.799
H 1.933 1.960 1.819
H 1.778 0.948 3.238

Bond lengths, start to saddle to product (Å; atoms in order): O3–C4 1.41, 1.79, 3.38; C5–H16 1.09, 1.40, 3.05; C1–H16 2.72, 1.39, 1.09